Easiest reactions found, calculated (gas phase, electronic energies; products apart; from a machine-learned potential)

reaction, barrier, reaction energy (kJ/mol)
C/C(=C1\NO1)C(C)(N)O>>C[C@@](N)(O)[C@@]1(C)NC1=O  55 ± 9  -205 ± 3
C/C(=C1\NO1)C(C)(N)O>>C[C@](N)(O)[C@@]1(C)NC1=O  57 ± 9  -204 ± 3
C/C(=C1\NO1)C(C)(N)O>>CC(=O)/C(C)=C1/NO1.N  172 ± 3  7 ± 3
C/C(=C1\NO1)C(C)(N)O>>CC(=N)/C(C)=C1/NO1.O  205 ± 3  28 ± 3
COC1(CSC)CNC(=O)C1>>COC1(CSC)CN=C(O)C1  218 ± 3  51 ± 3
COC1(CSC)CNC(=O)C1>>CO.CSCC1=CNC(=O)C1  299 ± 3  59 ± 3
COC1(CSC)CNC(=O)C1>>C=C(O)NC/C(=C\SC)OC  324 ± 3  159 ± 3
COC1(CSC)CNC(=O)C1>>COC(C=N)(CC=O)CSC  420 ± 3  140 ± 3
COC1(CSC)CNC(=O)C1>>COC(C)(CN=C=O)CSC  443 ± 3  45 ± 3
COC1(CSC)CNC(=O)C1>>C=NC(=O)CC(CSC)OC  485 ± 3  115 ± 3